Calculated relative energies of isomers, kcal/mol (gas phase, electronic energies; best shapes found)

CCC/C([SiH3])=C/N  0.0
CCC(C=N)C[SiH3]  0.5 ± 0.5
CC/C(=C\N)C[SiH3]  1.0 ± 0.5
CC[C@@H]1[C@@H](N)[C@@H]1[SiH3]  10.4 ± 0.5
CC[C@H]1[C-]([SiH3])[C@@H]1[NH3+]  72.8 ± 0.5

CCC1CCC(=O)CC1  0.0
CC[C@H]1CCC(=O)[C@@H]1C  1.0 ± 0.4
CC[C@@H]1CCC(=O)[C@@H]1C  2.6 ± 0.4
C[C@@H]1[C@H]2CC[C@]1(O)CC2  4.8 ± 0.4
CCC1(O)CC=CCC1  10.8 ± 0.4
CC[C@@]1(O)CC=C[C@H]1C  15.2 ± 0.4

C=CC(C)C(=O)CC  0.0
CCC1OCC=C1C  1.9 ± 0.3
CC/C=C(\C)CC=O  4.0 ± 0.3
C/C=C\C(C)=C/CO  14.9 ± 0.4

FCC1CC=CCC1  0.0
C=CCCC/C=C\F  23.2 ± 0.6
C=CCC/C=C/CF  23.6 ± 0.6
C=CCCC/C=C/F  23.8 ± 0.6

CC#CC1C=CCCC1  0.0
C/C=C1/[C@H]2C=CCC[C@@H]12  4.7 ± 0.4
C=C=C1[C@H]2CCCC[C@@H]12  19.4 ± 0.4

CC[C@H]1OCC[C@H]1O  0.0
COC1(C)CCCO1  0.2 ± 0.3
CO[C@@H]1CCO[C@@H]1C  10.4 ± 0.3
C=C[C@@H](OC)[C@@H](C)O  17.9 ± 0.3
C=CC(CCO)OC  19.9 ± 0.3

C=C1OC(=O)[C@@H]2CCC=C[C@@H]12  0.0
C#C[C@@H]1[C@@H]2CCC[C@H]1C(=O)O2  11.8 ± 0.4
C#C[C@@H]1C=CCC[C@H]1C(=O)O  18.2 ± 0.4
C=C1[C@@H]2[C@H]1C=CC[C@H]2C(=O)O  21.2 ± 0.4
C#C/C=C\C1CCC=C(O)O1  48.0 ± 0.4
O/C1=C\CC/C=C\C=C=CO1  61.3 ± 0.5

C=CC#CSCC#N  0.0
SCC1=C=C=CC=N1  13.0 ± 0.6
C#CC1=C(N=C)CS1  17.2 ± 0.6
C1=CCN=C2CSC=12  27.2 ± 0.6
C1#CC2=C(CS2)NC1  50.9 ± 0.6

CC(C)[C@@H]1C[C@@H]2CC[C@H]1S2  0.0
CC(C)[C@@H]1C=CCC[C@H]1S  6.8 ± 0.7
C[C@@H]1C[C@@H]2CCC[C@@H](S)[C@@H]21  11.5 ± 0.7

C[BH-]1[S+](C)C(=O)CC12C=CCO2  0.0
C[BH2-][S+](C)C(=O)Cc1ccco1  7.8 ± 0.9
C[BH2-][S+](C)C(=O)/C=C\C=C/C=O  23.1 ± 0.9
C=C=CC(=O)CC(=O)[S+](C)[BH2-]C  35.1 ± 0.9
C[BH2-][S+](C)C(=O)CC=C=CC=O  35.2 ± 0.9